Calculated reaction energies (electronic energies, gas phase; products apart; closed-shell steps only; machine-learned potential)

CC#CC[C:2](C[OH:1])=[O:3]>>CC#CC[C:2]1([OH:3])C[O:1]1
broken O1-H4; formed O1-C2, O3-H4
ΔE = 80 ± 1 kJ/mol

C[C:3]#[C:2]CC(=O)C[OH:1]>>C/[CH:3]=[C:2]1\CC(=O)C[O:1]1
broken O1-H4; formed O1-C2, C3-H4
ΔE = -84 ± 1 kJ/mol

C[C:4]#[C:3][CH2:2]C(CO)=[O:1]>>C[c:4]1[o:1]c(CO)[cH:2][cH:3]1
broken C2-H5; formed O1-C4, C3-H5
ΔE = -113 ± 1 kJ/mol

C[C:4]#C[CH2:3][C:1](CO)=[O:2]>>C[C:4]1=C=[CH:3][CH:1](CO)[O:2]1
broken C3-H5; formed C1-H5, O2-C4
ΔE = 164 ± 1 kJ/mol

CC#CCC([CH2:1]O)=[O:2]>>CC#CC/C(=[CH:1]\O)[OH:2]
broken C1-H3; formed O2-H3
ΔE = 54 ± 1 kJ/mol

CC#CC[C:3](=O)[CH2:1][OH:2]>>CC#CC[CH:3]=O.[CH2:1]=[O:2]
broken C1-C3, O2-H4; formed C3-H4
ΔE = 111 ± 1 kJ/mol

---

CC(=O)[CH:1](O)[O:2][C:3](F)(F)[F:4]>>CC(=O)[CH:1](O)[F:4].F[C:3](F)=[O:2]
broken C1-O2, C3-F4; formed C1-F4
ΔE = 37 ± 3 kJ/mol

CC(=O)[CH:1]([OH:2])[O:3]C(F)(F)F>>CC(=O)[CH:1]=[O:2].FC(F)(F)[OH:3]
broken C1-O3, O2-H4; formed O3-H4
ΔE = 54 ± 3 kJ/mol

OC(OC(F)(F)F)C(=[O:1])[CH3:2]>>OC(OC(F)(F)F)C([OH:1])=[CH2:2]
broken C2-H3; formed O1-H3
ΔE = 52 ± 3 kJ/mol

CC([CH:1](O)OC(F)(F)F)=[O:2]>>C/C(=[C:1](/O)OC(F)(F)F)[OH:2]
broken C1-H3; formed O2-H3
ΔE = 53 ± 3 kJ/mol

C[C:3](=O)[CH:1](OC(F)(F)F)[OH:2]>>C[CH:3]=O.FC(F)(F)O[CH:1]=[O:2]
broken C1-C3, O2-H4; formed C3-H4
ΔE = 56 ± 3 kJ/mol

---

CC#CC[C:3]([CH:1]([OH:2])[Si:5](C)(C)C)=[O:4]>>CC#CC[C:3]([CH:1]=[O:2])([OH:4])[Si:5](C)(C)C
broken C1-Si5, O2-H6; formed C3-Si5, O4-H6
ΔE = 18 ± 4 kJ/mol

C[Si](C)(C)C(C(=O)C[C:2]#[C:3]C)[OH:1]>>C[Si](C)(C)C1C(=O)C/[C:2](=[CH:3]\C)[O:1]1
broken O1-H4; formed O1-C2, C3-H4
ΔE = -90 ± 4 kJ/mol

CC#C[CH2:2]C(C(O)[Si](C)(C)C)=[O:1]>>CC#C/[CH:2]=C(\C(O)[Si](C)(C)C)[OH:1]
broken C2-H3; formed O1-H3
ΔE = 44 ± 4 kJ/mol

C[Si](C)(C(O)C(=O)C[C:2]#[C:3]C)[CH3:1]>>C[Si]1(C)C(O)C(=O)C[CH:2]=[C:3](C)[CH2:1]1
broken C1-H4; formed C1-C3, C2-H4
ΔE = -130 ± 4 kJ/mol